Isomers by computed energy, kcal/mol (gas phase, no zero-point energy; best shapes found; ±0.6 kcal/mol)

isomer,energy
C=CC(=O)C(N)N,0.0
C/C=C(/[O-])C(N)=[NH2+],8.1
NC1[NH2+]CC=C1[O-],21.1
C=C=C(O)C(N)N,23.8

isomer,energy
CNC(=N)C(C)(N)O,0.0
CC(N)(O)C(=N)CN,5.7
C/N=C(/N)C(C)(N)O,5.8
CC(N)(O)/C(N)=C\N,8.6
C[C@@](N)(O)[C@]1(N)CN1,17.6

isomer,energy
C=C(C#N)C(C)CCl,0.0
CC(C)(C#N)/C=C/Cl,1.9
C=CCC(C)(Cl)C#N,4.8
C[C@@]1(C#N)C[C@@H]1CCl,5.8
CC(=C=N)C/C=C\Cl,27.8

isomer,energy
CP(C)CC(N)=O,0.0
CC(=N)OP(C)C,4.8
C=C(N)OP(C)C,17.0

isomer,energy
Cc1cc(N=O)p[nH]1,0.0
CC1=C/C(=N/O)P=N1,10.2
CC1=CC(N=O)=[PH]=N1,24.7
CC1=CC(N=O)P=N1,29.8

isomer,energy
C=C1CCC/C(=N\C=O)O1,0.0
C=CC/C=C\C(=O)/N=C\O,4.2
C=C1CCC=C(/N=C\O)O1,5.9
C=C=CCCC(=O)/N=C\O,14.5
C=C1O/C(=N\CO)[C@@H]2C[C@H]12,19.3